Isomers, calculated energies in eV (gas phase, electronic energies; best shapes found; from a machine-learned potential)

N#CCC1C=C([O-])C=C(c2cccs2)C1=O  0.00
N#CCC1([O-])C=CC(=O)C=C1c1cccs1  0.18 ± 0.05
N#C[C@@H]1C(c2cccs2)=CC(=O)C=C[C@H]1[O-]  1.05 ± 0.05
N#CCC(=O)/C=C\C(=O)C=C=C=C/C=C\[S-]  1.88 ± 0.05

COC(F)(CO)C(C)(C)C  0.00
COCC(C)(O)C(C)(C)F  0.04 ± 0.03
COC(C)(CO)C(C)(C)F  0.15 ± 0.03

CC1(O)C=NCO1  0.00
CC(=O)/C=N\CO  0.52 ± 0.02
C=N/C=C(/O)CO  0.88 ± 0.02
C=C(O)/C=N\CO  0.89 ± 0.02

BNCNC(C)=O  0.00
[BH3-]N/C=[NH+]\C(C)=O  1.13 ± 0.02
[BH3-]/[NH+]=C/N=C(\C)O  1.61 ± 0.02